Computed reactions, easiest found (gas phase, electronic energies; from a machine-learned potential)

O=C=C=C=NC1CS1
- O=C=C=C1N=CCS1: activation energy 131 ± 3 kJ/mol, reaction energy -64 ± 3 kJ/mol  ([1,3] shift of a group)
- O=C1C#CN=CCS1: activation energy 153 ± 2 kJ/mol, reaction energy +60 ± 2 kJ/mol  ([1,5] shift of a group)
- O=C=C=C=N/C=C/S: activation energy 196 ± 9 kJ/mol, reaction energy -4 ± 2 kJ/mol
- O=C=C=C=NCC=S: activation energy 214 ± 2 kJ/mol, reaction energy +13 ± 2 kJ/mol
- O=C=C=C/N=C\C=S: activation energy 236 ± 3 kJ/mol, reaction energy +55 ± 2 kJ/mol
- N#CC(=C=O)CC=S: activation energy 238 ± 3 kJ/mol, reaction energy -77 ± 2 kJ/mol
- C=C(S)N=C=C=C=O: activation energy 257 ± 9 kJ/mol, reaction energy -5 ± 2 kJ/mol